Calculated reactions, lowest barriers found (gas phase, electronic energies; machine-learned potential)

{"reactant": "S/C=C\\c1ccncc1", "reactions_kcal_mol": [{"product": "S=C/C=C1/C=CN=CC1", "barrier": 34.1, "reaction_energy": 23.5, "error": 0.6, "type": "[1,5] hydrogen shift"}, {"product": "S=CCc1ccncc1", "barrier": 61.7, "reaction_energy": 1.8, "error": 0.6, "type": "[1,3] hydrogen shift"}, {"product": "S=C[C@H]1[C@@H]2C=CN=C[C@H]12", "barrier": 63.5, "reaction_energy": 32.2, "error": 2.1}]}